[1,4] shift of a group, calculated barrier and reaction energy (gas phase, no zero-point energy; closed-shell steps only; from a machine-learned potential)

barrier, reaction energy in kcal/mol
C#CSC(F)=S → FC=C=[S+][C-]=S: 56 ± 1, 36 ± 1
C=C(C=S)SC → C=C([S-])/C=[S+]\C: 66 ± 1, 32 ± 2
C=CP(C)N(C)C(=C)C → C=CC[C-](C)/[N+](C)=P/C: 46 ± 2, 25 ± 1
C=C1OC(C)(SC)O1 → CSCC1=[O+][C-](C)O1: 59 ± 1, 40 ± 1